Calculated reactions, lowest barriers found (gas phase, electronic energies; products apart; closed-shell steps only)

reaction, reaction energy, barrier (kcal/mol)
C=C(C)C(N=N)(NC)OF>>C=C(C)C(O)(F)NC.N#N  -138.7 ± 0.7  12.3 ± 0.7
C=C(C)C(N=N)(NC)OF>>C=C(C)F.CNC(=O)N=N  -84.9 ± 0.7  44.6 ± 2.2
C=CC(CCC)/N=C1\OOS1>>C=CC(CCC)N1C(=O)S1=O  -60.5 ± 0.8  13.3 ± 2.2
CC1C(Br)=C(C#N)N1N>>C/C=C(Br)/C(C#N)=N/N  -22.1 ± 0.6  17.4 ± 0.7
CC1C(Br)=C(C#N)N1N>>C/C=C(Br)\C(C#N)=N\N  -20.7 ± 0.6  19.6 ± 0.6
CC1C(Br)=C(C#N)N1N>>CC(N=N)/C(Br)=C/C#N  -15.3 ± 0.6  48.7 ± 2.1
CC1C(Br)=C(C#N)N1N>>CC(N=N)C(Br)=C=C=N  22.1 ± 0.6  58.1 ± 0.6
CC1C(Br)=C(C#N)N1N>>CC1=C(Br)C(C#N)=N1.N  22.4 ± 0.6  61.9 ± 2.1
CC(=C=CF)[C@@H](Cl)[C@H](N)S>>CC(=C=CF)[C@@H](Cl)[C@H]([NH3+])[S-]  17.3 ± 0.7  29.9 ± 0.7
CC(=C=CF)[C@@H](Cl)[C@H](N)S>>CC1=CC(S)N/C1=C/F.Cl  -14.7 ± 0.7  35.2 ± 0.7
CC(=C=CF)[C@@H](Cl)[C@H](N)S>>CC(=C=CF)C(Cl)C=N.S  17.8 ± 0.7  43.8 ± 0.7
CC(=C=CF)[C@@H](Cl)[C@H](N)S>>CC(=C=CF)/C=C(/N)S.Cl  10.9 ± 0.7  59.3 ± 0.7
N#CC1(CF)CO1>>N#C/C(=C\F)CO  -14.0 ± 0.5  67.1 ± 0.5
N#CC1(CF)CO1>>N#C/C(=C/F)CO  -14.4 ± 0.5  69.5 ± 0.5
N#CC1(CF)CO1>>N#CCC(=O)CF  -26.4 ± 0.5  72.5 ± 2.1
N#CC1(CF)CO1>>N#CC1(F)CCO1  -9.2 ± 0.5  89.5 ± 0.5
CCCC1ON1C[SiH3]>>C=NC(CCC)O[SiH3]  -63.4 ± 0.6  18.8 ± 0.6
CCCC1ON1C[SiH3]>>C=N[SiH3].CCCC=O  -35.8 ± 0.6  25.9 ± 0.6
CCCC1ON1C[SiH3]>>CCCN(C=O)C[SiH3]  -56.9 ± 0.6  34.7 ± 2.1
CCCC1ON1C[SiH3]>>CCCC(=O)NC[SiH3]  -66.7 ± 0.6  36.4 ± 2.1
CCCC1ON1C[SiH3]>>C=[N+]([SiH2-])C(O)CCC  -19.7 ± 0.6  44.8 ± 0.6
CCCC1ON1C[SiH3]>>CCCC(O)/N=C\[SiH3]  -40.1 ± 0.6  46.6 ± 0.6
CCCC1ON1C[SiH3]>>CCCC(O)/N=C/[SiH3]  -39.5 ± 0.6  47.7 ± 0.6